Computed activation energies (electronic energies, gas phase; relative to separate molecules; closed-shell steps only)

Start: C=C(C)CC(Cl)OC=O
1. C=C(C)CC=O.O=CCl; barrier 183 ± 3 kJ/mol
2. C=C(C)/C=C/Cl.O=CO; barrier 226 ± 3 kJ/mol  (loss of formic acid)
3. C=C(C)/C=C\Cl.O=CO; barrier 232 ± 3 kJ/mol  (loss of formic acid)
4. CC1=C[C@@H](Cl)O[C@H](O)C1; barrier 245 ± 3 kJ/mol
5. C=C1COCOC(Cl)C1; barrier 284 ± 3 kJ/mol
6. CC1=CC(Cl)OCOC1; barrier 293 ± 3 kJ/mol
7. C=C(C)C(CCl)OC=O; barrier 307 ± 3 kJ/mol


Start: CC1=C(F)C(N)C1
1. C=C(C)/C(F)=C/N; barrier 114 ± 2 kJ/mol  (ring opening)
2. C=C(C)/C(F)=C\N; barrier 170 ± 2 kJ/mol  (ring opening)
3. C/C(=C\F)CC=N; barrier 282 ± 2 kJ/mol
4. CC1(N)CC=C1F; barrier 330 ± 2 kJ/mol  ([1,3] shift of a group)
5. C[C@@H]1C[C@H]2N[C@@]12F; barrier 349 ± 2 kJ/mol


Start: N#CC#COO.OC(S)OCF
1. N=C(C#COO)OC(S)OCF; barrier 231 ± 4 kJ/mol  (addition)


Start: C/C(C=S)=C\N.C=C(CO)CP
1. C/C(=C\N)C(S)C/C(=C/P)CO; barrier 115 ± 4 kJ/mol  (addition)
2. C/C(=C\O)CP.C/C(C=N)=C/S; barrier 180 ± 4 kJ/mol
3. C=C(CP)C(O)S/C=C(/C)CN; barrier 181 ± 9 kJ/mol  (addition)
4. C=C(CO)CP[C@@H](N)[C@H](C)C=S; barrier 253 ± 4 kJ/mol  (addition)


Start: C=C(CN)C(N)CC
1. C/C(=C\N)CN.C=C; barrier 253 ± 2 kJ/mol  (loss of ethylene)
2. CC[C@@H](N)[C@@]1(C)CN1; barrier 314 ± 2 kJ/mol
3. CC[C@@H](N)[C@]1(C)CN1; barrier 320 ± 2 kJ/mol
4. C=CC(N)CC.C=N; barrier 340 ± 9 kJ/mol


Start: CC1=C(O)OCC1(C)CN
1. CC(=C=O)C(C)(CN)CO; barrier 222 ± 3 kJ/mol
2. C=C1C(=O)OCC1(C)CN.[H][H]; barrier 245 ± 3 kJ/mol  (loss of hydrogen)
3. C=N.CC1=C(C)C(O)OC1; barrier 256 ± 3 kJ/mol
4. C[C@@H]1C(=O)OC[C@]1(C)CN; barrier 259 ± 3 kJ/mol  ([1,3] hydrogen shift)
5. C[C@@H]1C(O)=[O+][CH-][C@]1(C)CN; barrier 303 ± 3 kJ/mol  (hydrogen shift)
6. C[C@@H]1NC[C@@]1(C)CO[C]O; barrier 424 ± 3 kJ/mol


Start: C[C@@H](O)[C@@H](F)[C@@]1(C)C=N1
1. C[C@H](C#N)[C@H](F)[C@@H](C)O; barrier 197 ± 9 kJ/mol
2. C.C[C@]1([C@H](F)C=O)C=N1; barrier 385 ± 3 kJ/mol  (loss of methane)
3. CC1(CF)C=N1.CC=O; barrier 414 ± 3 kJ/mol  (loss of acetaldehyde)


Start: C[C@@H]1C[C@@H](O)S[C@H](C)O1
1. C[C@H](CC=O)O[C@@H](C)S; barrier 211 ± 3 kJ/mol
2. C=CO[C@H](C)C[C@@H](O)S; barrier 262 ± 3 kJ/mol
3. C[C@H](/C=C/O)O[C@@H](C)S; barrier 281 ± 3 kJ/mol
4. C=CC[C@@H](O)S[C@H](C)O; barrier 303 ± 3 kJ/mol
5. CCOC(C)CC(O)=S; barrier 305 ± 3 kJ/mol
6. C=CS[C@H](O)C[C@@H](C)O; barrier 309 ± 3 kJ/mol
7. C/C=C/[C@@H](O)S[C@H](C)O; barrier 321 ± 3 kJ/mol


Start: C=C1CSC(Br)=C1C(C)(O)[SiH3]
1. C=C1CS[C@@H](Br)[C@]12[SiH2][C@]2(C)O; barrier 223 ± 4 kJ/mol
2. C[C@@](O)([SiH3])C1=C2CS[C@]1(Br)C2; barrier 365 ± 3 kJ/mol  (ring closure (ring of 4))


Start: CCC1=C=C(O)C=C1
1. C/C=C1/C=CC(O)=C1; barrier 150 ± 8 kJ/mol  ([1,3] hydrogen shift)
2. C=CC(=C=C=O)CC; barrier 207 ± 8 kJ/mol


Start: C#C/C=N/N(CO)C(=C)F
1. C#CC#N.C/C(F)=N/CO; barrier 149 ± 3 kJ/mol
2. C#C/C=N/NC(=C)F.C=O; barrier 224 ± 3 kJ/mol  (loss of formaldehyde)
3. C#CC/N=N\C(=C)F.C=O; barrier 273 ± 3 kJ/mol  (loss of formaldehyde)


Start: C=C/C=C/OC.O=S=O
1. COC1C=CCOS1=O; barrier 92 ± 3 kJ/mol  ([4+2] cycloaddition)